Calculated reaction energies (gas phase, no zero-point energy; relative to separate molecules; products apart, ions in contact; closed-shell steps only; machine-learned potential)

Reactions of C=C(OCC)C(N)=S
1. C=C(OCC)C(=N)S; ΔE = 10 ± 1 kcal/mol
2. C=C.CC(=O)C(N)=S; ΔE = 3 ± 1 kcal/mol
3. C=C([O-])C(=[NH2+])SCC; ΔE = 16 ± 1 kcal/mol
4. C=COCC.N=C=S; ΔE = 17 ± 1 kcal/mol

---

Reactions of CC/N=C(\Cl)C(=S)CC
1. C/C=C(S)/C(Cl)=N/CC; ΔE = -2 ± 1 kcal/mol

---

Reactions of O=C1C=CC([O-])(OO)N1
1. N=C([O-])/C=C\C(=O)OO; ΔE = 11 ± 1 kcal/mol
2. O=C1C=CC([O-])=N1.OO; ΔE = -12 ± 1 kcal/mol
3. NC(=O)/C=C\C1([O-])OO1; ΔE = 2 ± 1 kcal/mol

---

Reactions of CC/C(=C(/C)C=O)C(F)CC
1. C/C=C(\C(C)=C/O)C(F)CC; ΔE = 6 ± 1 kcal/mol
2. CC[C@@]1(/C(C)=C\O)[C@H](C)[C@H]1F; ΔE = 18 ± 1 kcal/mol
3. C=C.CC/C(=C\F)C(C)C=O; ΔE = 32 ± 1 kcal/mol
4. CCC(F)C1(/C(C)=C\O)CC1; ΔE = 13 ± 1 kcal/mol
5. C/C=C\C(CC)=C(/C)C=O.F; ΔE = 12 ± 1 kcal/mol
6. C=C.CC/C(=C/F)C(C)C=O; ΔE = 32 ± 1 kcal/mol
7. C=C(/C(C)=C\OC)C(F)CC; ΔE = 22 ± 1 kcal/mol

---

Reactions of C#CC(C)/C(COC)=C(/C)S
1. C#C[C@@H](C)C(=C)[C@@H](C)S.C=O; ΔE = 11 ± 1 kcal/mol
2. C#C[C@@H](C)[C@@H](COC)C(C)=S; ΔE = -3 ± 1 kcal/mol
3. C#CC(C)C(=C)C(C)=S.CO; ΔE = 9 ± 1 kcal/mol

---

Reactions of CN1C[C@@]2(N)C(=N1)[C@@H]2Br
1. CN1CC(=[NH2+])/C(=C\Br)[N-]1; ΔE = -14 ± 2 kcal/mol

---

Reactions of O=C(F)C#C/N=C1\CO1
1. O=C1CC(C(=O)F)=C=N1; ΔE = -13 ± 1 kcal/mol

---

Reactions of CC(F)C(=O)Br.ClP1S[C@@H]2O[C@@H]21
1. C[C@H](F)[C@@]1(Br)O[C@H]2SP(Cl)[C@H]2O1; ΔE = -35 ± 1 kcal/mol
2. C[C@H](F)C(=O)O[C@H]1SP(Cl)[C@H]1Br; ΔE = -45 ± 1 kcal/mol